Easiest reactions found, calculated (electronic energies, gas phase; products apart; ±0.6 kcal/mol)

**C=CC(C)(CN)OCF**

| product | reaction energy (kcal/mol) | barrier (kcal/mol) | kind |
|---|---|---|---|
| C/C=C(\C)CN.O=CF | -3.0 | 45.5 |  |
| C=C/C(C)=C/N.OCF | 10.1 | 63.2 |  |
| C[C@@H]1[C@@H](N)[C@]1(C)OCF | 5.1 | 65.4 |  |
| C=CC(C)(F)CN.C=O | 13.6 | 68.1 | loss of formaldehyde |
| C[C@@H]1NC[C@@]1(C)OCF | 4.4 | 76.4 |  |
| CC1(OCF)CCNC1 | -10.4 | 99.2 |  |